Calculated relative energies of isomers, kJ/mol (electronic energies, gas phase; best shapes found; ±2 kJ/mol)

C[C@@H]1C[C@@H](SF)O[C@H]1C < C[C@H](O)[C@H](C)/C=C/SF < C[C@H]1[C@H](C)O[C@H]1CSF
0, 44, 79

CSCCC(C)=O < CC1CCSCO1 < C[C@H]1OCS[C@H]1C < CCC(C)OC=S < C/C=C/CSCO < C=CCCSCO < C=CC(C)OCS
0, 10, 13, 26, 60, 77, 97